Easiest calculated reactions found for CSc1ccco1, by partner (gas phase, electronic energies; relative to separate molecules; closed-shell steps only; machine-learned potential, ±0.7 kcal/mol)

methylenetrimethylphosphorane: CSC12CP(C)(C)(C)C1C=CO2, barrier 29.4 kcal/mol, ΔE 0.5 kcal/mol
diazomethane: CS[C@@]12CN=N[C@@H]1C=CO2, barrier 19.7 kcal/mol, ΔE -22.4 kcal/mol
hydrogen bromide: CSC1(Br)C=CCO1, barrier 13.1 kcal/mol, ΔE -1.7 kcal/mol
phosphaethene: CS[C@@]12C=C[C@@H](CP1)O2, barrier 10.4 kcal/mol, ΔE -20.8 kcal/mol
N,N-dimethylvinylamine: CSc1occc1C(C)N(C)C, barrier 57.4 kcal/mol, ΔE -22.3 kcal/mol